Loss of methane, calculated (gas phase, electronic energies; products apart, ions in contact; closed-shell steps only)

reaction energy in kJ/mol
CCC(C)(CN=N)OC → C.CCC1(C)CN=NO1: 8 ± 3
CC(C)(C)C(C#[O+])c1cccs1 → C.CC(C)=C(C#[O+])c1cccs1: 26 ± 4
C/C=N/C(C)(CC)CCO → C.CC#[N+][C-](CC)CCO: 198 ± 3
C=C(C)PCF → C.C=C=PCF: 125 ± 2
C=C(C)/C(=C\C)C(C)(C)O → C.C=C(C)/C(=C\C)C(C)=O: 20 ± 2
CC1=C[C@@](C)(O)C[C@@H](Cl)C1 → C.CC1=CC(Cl)CC(O)=C1: 71 ± 3
C=C(C)PC → C.C=C=PC: 119 ± 1
CC/C(=N\O)NC → C.C=C(N=O)NC: 143 ± 2
C[Si](C)(C)CP[SiH3] → C.C[Si](C)=CP[SiH3]: 196 ± 2
CC(C)(C)PCCl → C.CC(C)=PCCl: 73 ± 2
C[SiH2][C@@H](CS)[C@H](C)O → C.C[SiH2]C(C=O)CS: 34 ± 2
COC(=O)CP[Si](C)(C)C → C.COC(=O)CP=[Si](C)C: 134 ± 3
CC1(C)NOCC1C(=O)O → C.CC1=NOCC1C(=O)O: 29 ± 3
CPO → C.O=P: 100 ± 1
COCCP → C.O=CCP: -12 ± 1
CCCN(SC)C(C)OC → C.CCCN(SC)C(C)=O: -79 ± 3
CPC(C)C → C.C/C=P/C: 79 ± 1
CP[Si](C)(C)C → C.C[Si]1(C)CP1: 111 ± 2
C/C(O)=N\C/C=C/CN → C.NC/C=C/CN=C=O: 9 ± 3
CPCc1ccccc1 → C.P=Cc1ccccc1: 91 ± 3
CPCO → C.C1OP1: 76 ± 1